Calculated barriers for different R in [R]C=CCCl with formic acid (addition) (gas phase, no zero-point energy; relative to separate molecules; lowest routes found; ±3 kJ/mol)

R = trifluoromethoxy: FC(F)(F)O/C=C/CCl.O=CO → O=COC(CCl)COC(F)(F)F

| R | barrier (kJ/mol) | reaction energy (kJ/mol) |
|---|---|---|
| methoxycarbonyl | 127 | -66 |
| aminomethyl | 149 | -71 |
| cyanomethyl | 150 | -67 |
| tert-butyl | 158 | -61 |
| 2-thienyl | 158 | -53 |
| oxiranyl | 163 | -65 |
| trifluoromethoxy | 168 | -67 |
| acetamido | 183 | -58 |